Substituent effects on [R]C1CC(=O)NC1=O ([1,3] shift of a group), calculated (electronic energies, gas phase; closed-shell steps only; lowest routes found; ±3 kJ/mol)

R = bromo: O=C1CC(Br)C(=O)N1 → N=C1OC(=O)CC1Br

barrier, kJ/mol
O=C1CC(c2cccs2)C(=O)N1 → N=C1OC(=O)CC1c1cccs1: 363
O=C1CC(OC(F)(F)F)C(=O)N1 → N=C1OC(=O)CC1OC(F)(F)F: 365
Cc1ccc(C2CC(=O)NC2=O)cc1 → Cc1ccc(C2CC(=O)OC2=N)cc1: 376
O=C1CC(C(F)F)C(=O)N1 → N=C1OC(=O)CC1C(F)F: 356
C=CC1CC(=O)NC1=O → C=CC1CC(=O)OC1=N: 380
O=C1CC(C2CCC2)C(=O)N1 → N=C1OC(=O)CC1C1CCC1: 371
O=C1CC(Cl)C(=O)N1 → N=C1OC(=O)CC1Cl: 353
O=C1CC(c2ccco2)C(=O)N1 → N=C1OC(=O)CC1c1ccco1: 364
CC(C)(C)C1CC(=O)NC1=O → CC(C)(C)C1CC(=O)OC1=N: 373
O=C1CC(CCO)C(=O)N1 → N=C1OC(=O)CC1CCO: 382
O=C1CC(Br)C(=O)N1 → N=C1OC(=O)CC1Br: 356